Computed reactions, easiest found (electronic energies, gas phase; ±0.5 kcal/mol)

From C=C(F)C(=C)[NH+]=[SiH-]
1. C=C(F)[C-]1C[SiH]=[NH+]1; activation energy 14 kcal/mol, reaction energy 6 kcal/mol
2. C=C(F)C1(C)[NH+]=[Si-]1; activation energy 37 kcal/mol, reaction energy -1 kcal/mol
3. C=C1C[C-]1/[NH+]=[SiH]\F; activation energy 40 kcal/mol, reaction energy 5 kcal/mol